Calculated reactions (electronic energies, gas phase; relative to separate molecules; closed-shell steps only)

reaction, barrier (kcal/mol)
C/N=C1\C(S)=CCC1Cl -> C/N=C1/[C@@H](Cl)C[C@H]2S[C@@H]12 | 56.4 ± 2.1
C/N=C1\C(S)=CCC1Cl -> C/N=C1\C(=S)CCC1Cl | 59.5 ± 0.6
C/N=C1\C(S)=CCC1Cl -> C=N[C@@]12[C@H](Cl)C[C@@H]1[C@@H]2S | 68.2 ± 2.1
C/N=C1\C(S)=CCC1Cl -> CNC1=C(Cl)CC=C1S | 69.5 ± 0.6
C/N=C1\C(S)=CCC1Cl -> C=NC1=C(S)CCC1Cl | 76.7 ± 0.6
C/N=C1\C(S)=CCC1Cl -> CNC1=C(S)C=CC1Cl | 82.7 ± 0.6
O=C1PC1F.O=[S+]/N=C(/[O-])Cl -> O=C(Cl)N1C(F)C(=P)OS1=O | 7.3 ± 0.8
NCC(S)CN.SC1CC=CC1 -> NC[C@@H](S)CN[C@@H]1CC[C@@H](S)C1 | 54.6 ± 0.8
NCC(S)CN.SC1CC=CC1 -> NCC(S)(CN)[C@@H]1CC[C@H](S)C1 | 83.7 ± 0.9
C=C(N=C=O)ON -> NOC1=NC(=O)C1 | 34.8 ± 0.5
C=C(N=C=O)ON -> NC(=O)/N=C1/CO1 | 34.8 ± 2.1
C=C(N=C=O)ON -> C=C1N=C(O)NO1 | 50.6 ± 0.5
C=C(N=C=O)ON -> Cc1nc(=O)[nH]o1 | 66.6 ± 0.5
C=C(N=C=O)ON -> C=C1NC(=O)NO1 | 68.0 ± 0.5
C=C(N=C=O)ON -> C=C=NC=O.N=O | 76.3 ± 0.6
C=C(C=S)OO.C=CC(N)(Br)Br -> C/C(=C\S/C=C\C(N)(Br)Br)OO | 30.5 ± 0.9
C=C(C=S)OO.C=CC(N)(Br)Br -> C=CC(Br)(Br)NS/C=C(\C)OO | 42.1 ± 0.8
C=C(C=S)OO.C=CC(N)(Br)Br -> CC(CC(=C=S)OO)C(N)(Br)Br | 47.1 ± 0.8
COC(O)(Br)SCC=O -> Br.COC(=O)SCC=O | 15.3 ± 0.6
COC(O)(Br)SCC=O -> COC(=O)Br.O=CCS | 43.3 ± 0.6
COC(O)(Br)SCC=O -> CO[C@@]1(Br)O[C@@H](O)CS1 | 45.5 ± 0.6
COC(O)(Br)SCC=O -> CO.O=CCSC(=O)Br | 47.7 ± 0.6
COC(O)(Br)SCC=O -> CBr.O=CCSC(=O)O | 54.5 ± 0.8
COC(O)(Br)SCC=O -> COC(O)(Br)S/C=C/O | 69.1 ± 0.6